Computed reactions, easiest found (gas phase, electronic energies; reactants and products apart; closed-shell steps only)

CC1=C(O)[C@H](O)[C@H]2C[SiH2][C@@H]12

| product | reaction energy (kcal/mol) | barrier (kcal/mol) | kind |
|---|---|---|---|
| CC1=CC(C[SiH3])C(O)=C1O | 5.5 ± 0.7 | 45.4 ± 0.7 |  |
| C[C@@H]1[C@@H]2[SiH2]C[C@@H]2[C@H]2O[C@@]12O | 12.5 ± 0.7 | 66.5 ± 0.7 |  |
| C[C@H]1C(=O)[C@H](O)[C@H]2C[SiH2][C@H]21 | -5.2 ± 0.7 | 67.8 ± 0.7 |  |


NC[C@H](F)O[C@@H](O)CSCF

| product | reaction energy (kcal/mol) | barrier (kcal/mol) | kind |
|---|---|---|---|
| NCC(O)F.O=CCSCF | 10.8 ± 0.8 | 51.1 ± 0.8 |  |


CC(C)(N)[C@H]1C[C@@H]1N

| product | reaction energy (kcal/mol) | barrier (kcal/mol) | kind |
|---|---|---|---|
| CC(C=N)C(C)(C)N | -11.1 ± 0.6 | 62.3 ± 0.6 |  |
| CC(C)(N)CCC=N | -10.4 ± 0.6 | 63.0 ± 0.6 |  |
| C/C(=C/N)C(C)(C)N | -11.4 ± 0.6 | 72.3 ± 2.1 |  |
| CC(C)(N)[C-]1CC1[NH3+] | 70.4 ± 0.6 | 75.6 ± 0.6 | [1,3] hydrogen shift |
| C.CC(=N)[C@H]1C[C@@H]1N | 11.2 ± 0.6 | 85.4 ± 2.1 | loss of methane |
| CC(C)=N.NC1CC1 | 17.0 ± 0.6 | 99.5 ± 0.6 |  |


CSC1=NC1C.N=C(Cl)CCl

| product | reaction energy (kcal/mol) | barrier (kcal/mol) | kind |
|---|---|---|---|
| CSC1=C(C)N1C(N)(Cl)CCl | 11.8 ± 0.8 | 36.4 ± 0.8 | addition |
| CS[C@]1([C@@](N)(Cl)CCl)N=C1C | -21.7 ± 0.8 | 49.5 ± 0.8 | addition |
| CS[C@]1([C@](N)(Cl)CCl)N=C1C | -22.8 ± 0.8 | 49.5 ± 0.8 | addition |


CN1CCNC1=C=NO

| product | reaction energy (kcal/mol) | barrier (kcal/mol) | kind |
|---|---|---|---|
| CN1CCN/C1=C\N=O | -21.3 ± 0.6 | 27.3 ± 0.7 | [1,3] hydrogen shift |
| CN1CCN=C1/C=N/O | -29.4 ± 0.6 | 33.0 ± 0.6 | [1,3] hydrogen shift |


C1C2=C1SSS2.C=C1NC1OC

| product | reaction energy (kcal/mol) | barrier (kcal/mol) | kind |
|---|---|---|---|
| CO[C@H]1N=C1C[C@]12C[C@H]1SSS2 | -68.4 ± 0.9 | 5.4 ± 0.9 | addition |
| COC1[C-]2CC34CC3(SSS4)[NH+]21 | -35.2 ± 0.8 | 11.3 ± 0.9 | [3+2] cycloaddition |